Calculated reactions, lowest barriers found (gas phase, no zero-point energy; products apart; closed-shell steps only; machine-learned potential, ±0.6 kcal/mol)

{
 "reactant": "CCCC(C)(C)C(C)[SiH3]",
 "reactions_kcal_mol": [
  {
   "product": "C=C(C)CCC.CC[SiH3]",
   "barrier": 102.9,
   "reaction_energy": 19.4
  },
  {
   "product": "CCCC(C)(CC)C[SiH3]",
   "barrier": 110.8,
   "reaction_energy": -1.6
  },
  {
   "product": "C=C(C)C(C)[SiH3].CCC",
   "barrier": 111.7,
   "reaction_energy": 19.1
  }
 ]
}